Computed reactant, transition state and product (gas phase, no zero-point energy; ±0.5 kcal/mol)

CSN(S)C(C)=O → C[SH+]N([S-])C(C)=O ([1,3] hydrogen shift)

Reactant (Å):
C 0.620 2.214 -1.128
S 1.580 0.711 -0.939
N 0.382 -0.359 -0.366
S -0.459 -1.338 -1.473
C 0.012 -0.291 0.991
C -0.950 -1.336 1.491
O 0.460 0.578 1.699
H 0.249 2.542 -0.162
H -0.193 2.062 -1.834
H 1.305 2.961 -1.527
H 0.422 -2.349 -1.552
H -1.935 -1.193 1.051
H -0.621 -2.338 1.229
H -1.012 -1.226 2.568

Transition state (Å), 36.4 kcal/mol above it:
C 0.467 1.787 -1.384
S 1.502 0.406 -0.903
N 0.427 -0.622 -0.141
S -0.396 -1.588 -1.380
C 0.052 -0.282 1.138
C -0.973 -1.183 1.757
O 0.553 0.691 1.678
H 0.265 2.368 -0.489
H -0.442 1.379 -1.821
H 1.024 2.379 -2.108
H 1.071 -0.500 -1.988
H -1.926 -1.044 1.246
H -0.691 -2.225 1.631
H -1.071 -0.929 2.807

Product (Å), at +32.6 kcal/mol:
C 0.386 1.755 -1.466
S 1.424 0.447 -0.818
N 0.331 -0.655 -0.191
S -0.699 -1.509 -1.323
C 0.058 -0.319 1.123
C -0.905 -1.206 1.837
O 0.606 0.665 1.607
H 0.135 2.392 -0.624
H -0.488 1.270 -1.898
H 0.956 2.305 -2.211
H 1.500 -0.252 -1.971
H -1.893 -1.069 1.400
H -0.640 -2.250 1.692
H -0.910 -0.936 2.887

Changing bonds at start, saddle and product (Å; atoms numbered as listed): S4–H11 1.34, 1.93, 2.61; S2–H11 3.33, 1.48, 1.35